Calculated reactions, lowest barriers found (gas phase, no zero-point energy; products apart, ions in contact)

Reactions of C=C=C(C(=O)F)C(C)[SiH3]
- C=C[C@]1(C(=O)F)[SiH2][C@@H]1C: reaction energy -11 ± 3 kJ/mol, barrier 184 ± 3 kJ/mol
- C=C[C@]1(C(=O)F)[SiH2][C@H]1C: reaction energy -12 ± 3 kJ/mol, barrier 193 ± 3 kJ/mol
- C=C=C(C=O)C(C)[SiH2]F: reaction energy -150 ± 3 kJ/mol, barrier 199 ± 3 kJ/mol
- C=C=C1[C@H](F)O[SiH2][C@H]1C: reaction energy -95 ± 3 kJ/mol, barrier 232 ± 3 kJ/mol
- C#C/C(=C(\O)F)C(C)[SiH3]: reaction energy 91 ± 3 kJ/mol, barrier 240 ± 3 kJ/mol  ([1,5] hydrogen shift)
- C=C[SiH3].CC#CC(=O)F: reaction energy 123 ± 3 kJ/mol, barrier 252 ± 3 kJ/mol
Reactions of COC#C[C@H](C)[C@@](O)(S)SC
- COC#CC(C)C(O)=S.CS: reaction energy 34 ± 3 kJ/mol, barrier 141 ± 3 kJ/mol  (loss of methanethiol)
- COC#CC(C)C(=S)SC.O: reaction energy 12 ± 3 kJ/mol, barrier 157 ± 3 kJ/mol  (loss of water)
- COC#CC(C)C(=O)SC.S: reaction energy -2 ± 3 kJ/mol, barrier 164 ± 3 kJ/mol  (loss of hydrogen sulfide)
- COC#C/C(C)=C(/O)SC.S: reaction energy 61 ± 3 kJ/mol, barrier 213 ± 3 kJ/mol  (loss of hydrogen sulfide)
Reactions of CC(C)(C)C[SH+]C(C)(C)C
- CCC(C)(C)[SH+]C(C)(C)C: reaction energy 8 ± 3 kJ/mol, barrier 166 ± 3 kJ/mol
- CC(C)C[SH+]CC(C)(C)C: reaction energy 17 ± 3 kJ/mol, barrier 190 ± 3 kJ/mol
- CC/C(C)=[S+]/CC(C)(C)C.[H][H]: reaction energy 111 ± 3 kJ/mol, barrier 326 ± 3 kJ/mol  (loss of hydrogen)
- C[SH+]C(C)(C)CC(C)(C)C: reaction energy 36 ± 3 kJ/mol, barrier 520 ± 9 kJ/mol
Reactions of NOC1=C=CC(O)SN1
- NOC1=CC(C=O)SN1: reaction energy -159 ± 3 kJ/mol, barrier 132 ± 3 kJ/mol
- NOC(=C=CC=O)NS: reaction energy -29 ± 3 kJ/mol, barrier 228 ± 3 kJ/mol
Reactions of CB1CC1(Cl)Cl
- C=C(Cl)B(C)Cl: reaction energy -229 ± 2 kJ/mol, barrier 44 ± 2 kJ/mol
- CBC=C(Cl)Cl: reaction energy -62 ± 2 kJ/mol, barrier 160 ± 2 kJ/mol
Reactions of CC[C@](O)(S)[C@@H](C)Cl
- CCC(=O)C(C)S.Cl: reaction energy 23 ± 2 kJ/mol, barrier 157 ± 3 kJ/mol  (loss of hydrogen chloride)
- CCC(=S)C(C)Cl.O: reaction energy 51 ± 2 kJ/mol, barrier 165 ± 2 kJ/mol  (loss of water)
- CCC(=O)C(C)Cl.S: reaction energy 39 ± 2 kJ/mol, barrier 196 ± 2 kJ/mol  (loss of hydrogen sulfide)
- C=CC(O)(S)CC.Cl: reaction energy 86 ± 2 kJ/mol, barrier 231 ± 2 kJ/mol  (loss of hydrogen chloride)
- CCC(C)C(=O)S.Cl: reaction energy 2 ± 2 kJ/mol, barrier 246 ± 2 kJ/mol  (loss of hydrogen chloride)
- CC/C(O)=C(/C)Cl.S: reaction energy 85 ± 2 kJ/mol, barrier 248 ± 2 kJ/mol  (loss of hydrogen sulfide)
- CCC(O)=S.CCCl: reaction energy 35 ± 2 kJ/mol, barrier 307 ± 2 kJ/mol